Calculated barriers for different R in [R]CN with ozone (addition) (gas phase, no zero-point energy; relative to separate molecules; lowest routes found; from a machine-learned potential)

R = amino: NCN.O=[O+][O-] → NC(N)OOO

R,barrier / kcal/mol,reaction energy / kcal/mol
allyl,11 ± 2,-54 ± 1
4-pyridyl,12 ± 2,-52 ± 1
propynyl,12 ± 2,-49 ± 1
4-(trifluoromethyl)phenyl,13 ± 2,-51 ± 1
amino,13 ± 2,-57 ± 1
hydroxymethyl,15 ± 2,-51 ± 1
chloromethyl,16 ± 2,-51 ± 1